Calculated reactions, lowest barriers found (gas phase, no zero-point energy; ±0.6 kcal/mol)

product, barrier, reaction energy (kcal/mol)

From C1=C2CCCC2=C[SiH2]1
C1=[SiH]CC2=C1CCC2	41.8	20.7